Easiest reactions found, calculated (gas phase, no zero-point energy; products apart; machine-learned potential, ±0.012 eV)

# C#CC1CCC1=O
1. C#CC=C=O.C=C; Ea = 2.06 eV, energy change +1.15 eV
2. O=C1C=C=CCC1; Ea = 2.26 eV, energy change +0.06 eV
3. C#CC=C.C=C=O; Ea = 2.38 eV, energy change +0.98 eV
4. C#CC1=C(O)CC1; Ea = 3.31 eV, energy change +0.32 eV
5. C#C[C@H]1C[C@@H]1C=O; Ea = 3.47 eV, energy change +0.24 eV
6. C#CC1CC=C1O; Ea = 3.52 eV, energy change +0.61 eV
7. C1=COC2CCC=12; Ea = 3.79 eV, energy change +1.95 eV